Calculated reaction energies (gas phase, electronic energies; reactants and products apart; closed-shell steps only; from a machine-learned potential)

**CC#CC(=C=O)C(C)([SiH3])Cl**
→ C=C([SiH3])C(=C=O)C#CC.Cl: ΔE +0.64 ± 0.03 eV  (loss of hydrogen chloride)
→ CC#C[C@@H]1C(=O)[SiH2][C@@]1(C)Cl: ΔE -0.06 ± 0.03 eV
→ C=C([SiH3])Cl.CC=C=C=C=O: ΔE +1.37 ± 0.03 eV
→ CC1=C=C(C=O)C(C)(Cl)[SiH2]1: ΔE +0.38 ± 0.03 eV
→ C=C=C1C(O)=C1C(C)([SiH3])Cl: ΔE +1.99 ± 0.03 eV

* * *

**B/C=C(/C)C#CC**
→ CC1=C=C(C)CB1: ΔE +0.96 ± 0.09 eV

* * *

**C=CCCN=S.NNC1CNS1**
→ C=CCC/N=S1\NSCC1NN: ΔE -1.05 ± 0.09 eV

* * *

**C=N/C=C(\CC)NC**
→ CCC1(NC)C=NC1: ΔE +0.58 ± 0.02 eV  (ring closure (ring of 4))
→ C/C=C(\C=N/C)NC: ΔE +0.26 ± 0.02 eV  ([1,5] hydrogen shift)
→ C=N[C@@H]1CC[C@@H]1NC: ΔE +0.53 ± 0.02 eV
→ C/N=C1\C=NCC1C.[H][H]: ΔE +0.65 ± 0.02 eV  (loss of hydrogen)
→ CCC(/C=N/C)=N/C: ΔE 0.00 ± 0.02 eV  ([1,5] hydrogen shift)

* * *

**C=C(O)C(C)(C)C=O**
→ C=C=O.CC(C)=CO: ΔE +1.03 ± 0.01 eV  (loss of ketene)
→ C=C1OC(O)C1(C)C: ΔE +0.41 ± 0.01 eV
→ CC(=O)C(C)(C)C=O: ΔE -0.48 ± 0.01 eV
→ CC1(C)C(O)=CC1O: ΔE +0.57 ± 0.01 eV
→ C=C=O.CC(C)C=O: ΔE +0.72 ± 0.02 eV  (loss of ketene)

* * *

**C=C1COC(Cl)C1**
→ C=C1C=COC1.Cl: ΔE +0.64 ± 0.02 eV  (loss of hydrogen chloride)
→ C=C(CCl)CC=O: ΔE +0.06 ± 0.02 eV
→ C=C1COCC1Cl: ΔE +0.25 ± 0.02 eV
→ C=C(/C=C\Cl)CO: ΔE +0.55 ± 0.02 eV
→ C=C1CC1.O=CCl: ΔE +1.71 ± 0.02 eV
→ C=C(/C=C/Cl)CO: ΔE +0.47 ± 0.02 eV

* * *

**O=C=C=C=C1NCC1=O**
→ O=C1C#CC2=C(CN2)O1: ΔE +1.28 ± 0.03 eV  (ring closure (ring of 6))
→ O=C1C=C1C1=NCC1=O: ΔE +0.12 ± 0.03 eV
→ O=C=C=CC1=NCC1=O: ΔE -0.37 ± 0.03 eV  ([1,3] hydrogen shift)

* * *

**CC[Si@@H](O)[C@@H](C)CO**
→ C=C(C)[SiH](O)CC.O: ΔE +0.44 ± 0.02 eV  (loss of water)
→ CC.CC(CO)[SiH]=O: ΔE +1.85 ± 0.02 eV  (loss of ethane)
→ C=C[SiH](O)CC.CO: ΔE +1.14 ± 0.02 eV  (loss of methanol)
→ CC[Si@@H](O)C[C@@H](C)O: ΔE -0.27 ± 0.02 eV
→ C=O.CC[SiH](O)CC: ΔE +0.82 ± 0.02 eV  (loss of formaldehyde)
→ C/C=[SiH]/O.CCCO: ΔE +2.31 ± 0.02 eV